Isomers by computed energy, kcal/mol (electronic energies, gas phase; best shapes found; ±0.4 kcal/mol)

CC(=O)CC1=CCCC1  0.0
C=CC1C=C(C)OCC1  16.0
C=CC(C=C)CC(C)=O  20.9
C=CC1CCOC(=C)C1  21.1
C=CC(C=C)/C=C(/C)O  30.4
C=C/C=C/COC(=C)C  34.6